Computed reactions, easiest found (electronic energies, gas phase; products apart; ±0.03 eV)

Reactions of CN(OCO)C(N)=S

| product | reaction energy (eV) | barrier (eV) | kind |
|---|---|---|---|
| C/N=C(\N)S.O=CO | -1.14 | 1.72 | loss of formic acid |
| CN(OCO)C(=N)S | 0.71 | 1.76 | [1,3] hydrogen shift |
| C/N=C(/N)S.O=CO | -1.20 | 1.88 | loss of formic acid |
| C=O.CN(O)C(N)=S | 0.85 | 2.30 | loss of formaldehyde |

Reactions of C=C(N)[C@H]1C[C@@H](O)S[C@@H]1Br

| product | reaction energy (eV) | barrier (eV) | kind |
|---|---|---|---|
| C=C(N)[C@@H](CC=O)[C@H](S)Br | 0.57 | 2.16 |  |
| C=C(N)[C@@H](C)[C@@H](Br)SC=O | 0.27 | 4.06 |  |